[R]COC(=O)OC with hydrogen bromide (addition): computed barriers against R (gas phase, electronic energies; relative to separate molecules; lowest routes found; ±0.7 kcal/mol)

R = ethynyl: Br.C#CCOC(=O)OC → C#CCOC(O)(Br)OC

| R | barrier (kcal/mol) | reaction energy (kcal/mol) |
|---|---|---|
| trimethylsilyl | 14 | 8 |
| methylthio | 16 | 11 |
| H | 16 | 9 |
| ethyl | 16 | 12 |
| 2-oxopropyl | 16 | 11 |
| 2-hydroxyethyl | 16 | 9 |
| acetyl | 16 | 10 |
| ethynyl | 17 | 9 |
| chloromethyl | 17 | 11 |
| difluoromethyl | 18 | 10 |
| bromo | 19 | 11 |
| 2-furyl | 19 | 10 |
| fluoro | 20 | 10 |
| acetamido | 21 | 9 |